Loss of hydrogen bromide: 12 computed examples (gas phase, no zero-point energy; products apart; closed-shell steps only)

(reaction energy, barrier; kcal/mol)
C[C@H]1CC[C@]2(O)O[C@]2(Br)O1>>Br.CC1CCC(=O)C(=O)O1  -12.6 ± 0.7  14.1 ± 0.7
N=C=CC(S)Br>>Br.N=C=CC=S  9.3 ± 0.5  23.9 ± 0.4
N=C=CC(S)Br>>Br.N#C/C=C\S  -11.7 ± 0.5  28.0 ± 0.4
CC/C(=C(\O)Br)C(C)(C)N>>Br.CCC(=C=O)C(C)(C)N  5.6 ± 0.7  35.4 ± 0.8
C=C(C)C(C)(Br)C#CO>>Br.C=C(C)C(=C)C#CO  14.7 ± 0.7  36.9 ± 0.6
C[C@H]1CC=N[C@H]1Br>>Br.CC1C=CN=C1  19.0 ± 0.5  37.7 ± 0.5
ClC1(Br)C=CCOC1>>Br.ClC1=COCC=C1  15.2 ± 0.6  45.9 ± 2.1
C=C(O)[C@H](Br)[C@@H]1C=NC1>>Br.C=C(O)/C=C1\C=NC1  15.9 ± 0.6  48.4 ± 0.6
CC[C@H](S)C#C[C@@H](F)Br>>Br.CCC(S)=C=C=CF  22.5 ± 0.7  50.4 ± 0.7
CC1=N[C@H](C)[C@]1(C)Br>>Br.C=C1C(C)=NC1C  23.7 ± 0.6  52.1 ± 0.6
C[C@H](Br)[C@](C)(Cl)CO>>Br.C=CC(C)(Cl)CO  23.4 ± 0.6  57.0 ± 0.6
CO/C=C(/C)Br>>Br.C=C=COC  33.8 ± 0.5  73.1 ± 0.4